Lowest calculated barriers found (gas phase, electronic energies; products apart; closed-shell steps only; from a machine-learned potential, ±0.6 kcal/mol)

**CCN1C[Si](C)(C)C1**
→ C=C.C[Si]1(C)CNC1: ΔE = 25.1 kcal/mol   barrier 69.2 kcal/mol  (loss of ethylene)
→ C=[Si](C)CN(C)CC: ΔE = 29.5 kcal/mol   barrier 82.0 kcal/mol